[R]CC(N)=O with formonitrile oxide (addition): computed barriers for 5 substituents R (gas phase, no zero-point energy; relative to separate molecules; lowest routes found; from a machine-learned potential, ±3 kJ/mol)

R = 2-oxopropyl: C#[N+][O-].CC(=O)CCC(N)=O → CC(=O)CCC(=N)O/C=N\O

| R | barrier (kJ/mol) | reaction energy (kJ/mol) |
|---|---|---|
| 2-oxopropyl | 58 | -46 |
| tert-butyl | 46 | -55 |
| methylthio | 60 | -31 |
| carbamoyl | 61 | -47 |
| silyl | 50 | -53 |